Loss of hydrogen chloride, calculated (electronic energies, gas phase; products apart; closed-shell steps only; from a machine-learned potential, ±3 kJ/mol)

(reaction energy; kJ/mol)
CC/C=C(/C)C(Cl)C(C)C | C/C=C\C(C)=C/C(C)C.Cl | 84
CC/C(C)=C\CCl | CC1=CCCC1.Cl | 2
N[C@@]1(Cl)CNO[C@](O)(Cl)O1 | Cl.NC1(Cl)CNOC(=O)O1 | -8
C=C=C(F)[C@@]1(Cl)CC[C@@H]1C | C#C/C(F)=C1/CCC1C.Cl | 75
O=C(Cl)C1CCC1(Cl)Cl | Cl.O=C(Cl)C1CC=C1Cl | 84
CC/C=C(/C)C(Cl)C(C)C | CC/C=C(/C)C=C(C)C.Cl | 66